Isomers by computed energy, kJ/mol (gas phase, electronic energies; best shapes found)

FC1=CC(F)=NOC1  0
FC1=CONC(F)=C1  61 ± 2
C=C(F)/C=C(/F)N=O  102 ± 2

OC[Si](=S)CCBr  0
O=C[SiH](S)CCBr  12 ± 2
O[C@@H]1S[Si@@H]1CCBr  50 ± 2
O/C=[Si](/S)CCBr  118 ± 2
OC1[SH+][Si-]1CCBr  187 ± 2

COC=C=CCO  0
CO[C@@]12C[C@@H]1CO2  18 ± 1
COC1=CC1CO  74 ± 1
COC1=C[OH+]C[CH-]1  208 ± 1

C=CN1C[C@]2(COSN2)[C@H]1C  0
C=CC(CO)(C/N=C/C)N=S  32 ± 9
C=CC(CO)(C/N=C\C)N=S  45 ± 9
C=CN1C[C@@](CO)(N=S)[C@H]1C  56 ± 9
C=C/[N+](=C\C)C/C(CO)=N\[S-]  76 ± 9
C=C[N-]C[C@@]1(CO)N=[S+][C@H]1C  125 ± 9
C=C[N-][C@H](C)[C@@]1(CO)C[S+]=N1  131 ± 9

BCC1=CC=NC(=O)C1CC  0
BCC1=C(CC)C(=O)N2CC12  54 ± 3
B[C@@]1(CC)C(=C)[C@H]2CN2C1=O  86 ± 3
BC/C(=C(/C=O)CC)C1C=N1  213 ± 3
BC[C@@H](C(=C=O)CC)[C@H]1C=N1  239 ± 3
BCC1C(CC)=C([O-])[N+]2=C1C2  356 ± 9

CNC1=NC[C@@H](C)[C@H]1C  0
C/N=C1/NC[C@@H](C)[C@H]1C  13 ± 3
CCC(C)CN=C=NC  86 ± 3
C=C[C@@H](C)[C@@H](N=C)NC  141 ± 3

CCC(Cl)(C#N)C(=N)N  0
CCC1(Cl)C(=N)N=C1N  48 ± 3
N=C(N)C1(Cl)[C]NCC1  130 ± 3

C=CC1C=CCC1  0
C=CC1CC=CC1  0
C[C@@H]1[C@@H]2C=CC[C@H]12  19 ± 1
C=C/C=C\C=C/C  37 ± 1

C[C@H]1C[C@@]12CCCS2  0
C/C=C(\C)CCC=S  34 ± 2
C=C(C)C(C)CC=S  35 ± 2
C=CS[C@@]1(C)C[C@@H]1C  67 ± 2

C=C1CC(C=O)C1=O  0
C=C1CC=C1OC=O  30 ± 1
CC1=CC=C1OC=O  170 ± 1
C1C2=C3O[C@@H]1O[C@H]3C2  279 ± 2